Loss of bromide, calculated (electronic energies, gas phase; relative to separate molecules; products in contact; closed-shell steps only)

reaction energy in kJ/mol
C=C([SiH3])NO.NCC(N)Br → C/C([SiH3])=[NH+]/O.N=CCN.[Br-]: -57 ± 3
CC(F)SC=O.FN(Br)C1=CC1 → CC(F)[S+]=C=O.FN=C1CC1.[Br-]: 23 ± 9
CNN(C)C(C)Br → C[C]N(C)[NH2+]C.[Br-]: 178 ± 2
CNN(C)C(C)Br → C=C[NH+](C)NC.[Br-]: 113 ± 2